Easiest reactions found, calculated (gas phase, no zero-point energy; reactants and products apart; closed-shell steps only; machine-learned potential)

Reactions of C/C=C/CC(CC)CN
* C=CCC.CC/C=C\N, activation energy 246 ± 3 kJ/mol, reaction energy 85 ± 3 kJ/mol
* CC[C@@H]1CN[C@H](CC)C1, activation energy 303 ± 3 kJ/mol, reaction energy -47 ± 3 kJ/mol
* C=C(CC)C/C=C/C.N, activation energy 316 ± 3 kJ/mol, reaction energy 51 ± 3 kJ/mol  (loss of ammonia)
* CC[C@@H]1CC[C@@H](CN)C1, activation energy 323 ± 9 kJ/mol, reaction energy -59 ± 3 kJ/mol
* C/C=C/CCCC.C=N, activation energy 449 ± 3 kJ/mol, reaction energy 92 ± 3 kJ/mol

---

Reactions of C=C(COBr)NC#CO
* OC1=[C-][NH+]=C(COBr)C1, activation energy 124 ± 3 kJ/mol, reaction energy -2 ± 3 kJ/mol  (ring closure (ring of 5))
* C=C(COBr)[NH+]=C=C[O-], activation energy 235 ± 3 kJ/mol, reaction energy -5 ± 3 kJ/mol  ([1,2] hydrogen shift)

---

Reactions of CC[C@@H](OC)[C@@H](C)NCCl
* C=N[C@H](C)[C@@H](CC)OC.Cl, activation energy 98 ± 3 kJ/mol, reaction energy 72 ± 3 kJ/mol  (loss of hydrogen chloride)
* C/C=C/C(C)NCCl.CO, activation energy 291 ± 3 kJ/mol, reaction energy 59 ± 3 kJ/mol  (loss of methanol)
* CC[C@@H](O)[C@@H](C)N(C)CCl, activation energy 375 ± 3 kJ/mol, reaction energy -33 ± 3 kJ/mol
* C.CCC(=O)C(C)NCCl, activation energy 394 ± 9 kJ/mol, reaction energy -14 ± 3 kJ/mol  (loss of methane)
* C.CC/C(=C/NCCl)OC, activation energy 474 ± 3 kJ/mol, reaction energy 67 ± 3 kJ/mol  (loss of methane)

---

Reactions of CC1(P)OC1=O.N#CSCS
* CC1(PC(=N)SCS)OC1=O, activation energy 196 ± 3 kJ/mol, reaction energy -66 ± 3 kJ/mol  (addition)

---

Reactions of CC1[SiH2]CN(Cl)[N+]12[BH2-]O2
* CC1[SiH2]CN(Cl)[BH2-][N+]1=O, activation energy 151 ± 3 kJ/mol, reaction energy -47 ± 3 kJ/mol
* C/C=[N+]1\[BH2-]O[SiH2]CN1Cl, activation energy 161 ± 3 kJ/mol, reaction energy -291 ± 3 kJ/mol
* CC1=[N+]([BH2-]O)N(Cl)C[SiH2]1, activation energy 243 ± 3 kJ/mol, reaction energy -163 ± 3 kJ/mol

---

Reactions of C[C@@H]1[C@H](O)[C@H]2[C@@H](C[SiH3])[C@@H]12
* C[C@H](C=O)[C@H]1C[C@H]1C[SiH3], activation energy 330 ± 3 kJ/mol, reaction energy -69 ± 3 kJ/mol